Calculated reaction path (gas phase, electronic energies; ±0.7 kcal/mol)

C=C(ON)C(C)/C(N)=C/S → C=C(ON)C(C)C(=N)CS

Reactant (Å):
C -1.292 1.510 1.139
C -1.054 0.579 0.217
O -1.844 -0.514 -0.038
N -2.967 -0.603 0.847
C 0.115 0.533 -0.725
C 0.875 1.854 -0.824
C 1.075 -0.593 -0.394
N 1.809 -1.038 -1.481
C 1.275 -1.013 0.867
S 2.517 -2.202 1.257
H -0.601 2.328 1.249
H -2.159 1.461 1.774
H -2.785 -1.453 1.373
H -3.728 -0.823 0.214
H -0.306 0.305 -1.710
H 1.316 2.112 0.137
H 0.214 2.660 -1.140
H 1.682 1.756 -1.546
H 1.298 -1.073 -2.348
H 2.339 -1.877 -1.300
H 0.729 -0.557 1.678
H 1.708 -3.200 1.639

Transition state (Å), 36.2 kcal/mol above it:
C -1.397 1.409 1.102
C -1.083 0.458 0.226
O -1.760 -0.724 0.045
N -2.839 -0.888 0.973
C 0.071 0.475 -0.737
C 0.729 1.847 -0.881
C 1.113 -0.556 -0.369
N 1.827 -1.087 -1.382
C 1.403 -0.896 0.932
S 2.817 -2.018 1.307
H -0.794 2.300 1.151
H -2.243 1.304 1.759
H -2.588 -1.739 1.468
H -3.618 -1.132 0.371
H -0.338 0.183 -1.710
H 1.169 2.164 0.062
H 0.002 2.590 -1.198
H 1.526 1.795 -1.620
H 1.467 -1.075 -2.317
H 2.538 -1.760 -1.127
H 0.945 -0.355 1.745
H 1.270 -2.138 1.084

Product (Å), at 0.8 kcal/mol:
C -1.671 1.118 0.992
C -1.138 0.279 0.108
O -1.582 -0.994 -0.159
N -2.689 -1.380 0.665
C 0.051 0.532 -0.777
C 0.591 1.956 -0.679
C 1.163 -0.475 -0.503
N 1.788 -1.102 -1.414
C 1.517 -0.675 0.949
S 2.970 -1.709 1.249
H -1.236 2.096 1.118
H -2.525 0.839 1.584
H -2.374 -2.257 1.069
H -3.404 -1.626 -0.012
H -0.276 0.355 -1.806
H 0.938 2.185 0.327
H -0.182 2.676 -0.944
H 1.428 2.080 -1.364
H 1.414 -0.875 -2.334
H 3.103 -2.053 -0.040
H 1.678 0.299 1.412
H 0.649 -1.114 1.443

Changing bonds at start, saddle and product (Å; atoms numbered as listed): N8-H20 1.01, 1.01, 2.13; S10-H22 1.34, 1.57, 2.40; C9-H22 2.36, 1.26, 1.09; S10-H20 2.58, 2.46, 1.34